Substituent effects on [R]CN(C)C(C)=O ([1,3] shift of a group), computed (gas phase, electronic energies; closed-shell steps only; lowest routes found; ±0.6 kcal/mol)

R = methylthio: CSCN(C)C(C)=O → CO/C(C)=N/CSC

barrier, kcal/mol
CC(=O)N(C)CCl → CO/C(C)=N/CCl: 72.0
CC(=O)N(C)CF → CO/C(C)=N/CF: 72.4
CSCN(C)C(C)=O → CO/C(C)=N/CSC: 72.5
CC(=O)N(C)CCO → CO/C(C)=N/CCO: 73.8
COC(=O)CN(C)C(C)=O → COC(=O)C/N=C(\C)OC: 74.9